Lowest calculated barriers found (electronic energies, gas phase; products apart; machine-learned potential)

Start: CC(Cl)(Cl)C1(Br)CNN1
- Br.CC(Cl)(Cl)C1=NNC1: Ea = 19.1 ± 0.7 kcal/mol; reaction energy 10.7 ± 0.7 kcal/mol  (loss of hydrogen bromide)
- C=C(Cl)C1(Br)CNN1.Cl: Ea = 51.4 ± 0.7 kcal/mol; reaction energy 16.4 ± 0.6 kcal/mol  (loss of hydrogen chloride)
- C[C@]1(Cl)NNC[C@@]1(Cl)Br: Ea = 56.2 ± 0.7 kcal/mol; reaction energy -20.3 ± 0.6 kcal/mol

Start: CC[SiH2]C1(C(C)C)CCS1
- CC/[SiH]=C(/CCS)C(C)C: Ea = 54.6 ± 2.1 kcal/mol; reaction energy 24.2 ± 0.7 kcal/mol
- CCC1(C(C)C)CCS[SiH2]1: Ea = 57.6 ± 0.7 kcal/mol; reaction energy -26.3 ± 0.7 kcal/mol
- C=C.CC[SiH2]C(=S)C(C)C: Ea = 69.6 ± 2.1 kcal/mol; reaction energy 25.8 ± 0.7 kcal/mol  (retro-[2+2] cycloaddition)